Computed reactions and their energies (gas phase, no zero-point energy; relative to separate molecules; products apart, ions in contact; closed-shell steps only)

Reactions of BN(C)CC(=C)CC

| product | reaction energy (kcal/mol) | kind |
|---|---|---|
| CCC1(C)BN(C)C1 | -1.0 ± 0.6 |  |
| B=NC.C=C(C)CC | 17.4 ± 0.6 |  |
| BN=C.C=C(C)CC | 25.3 ± 0.6 |  |
| BN1CCC(CC)C1 | -15.3 ± 0.6 |  |
| BN(C)[C@H]1C[C@H]1CC | 8.4 ± 0.6 |  |

Reactions of ClC1OO1.FC(F)=C=C=S

| product | reaction energy (kcal/mol) | kind |
|---|---|---|
| O=CCl.[O-]C(C#[S+])=C(F)F | -51.9 ± 0.7 |  |

Reactions of C=CC(N/C=C/C=O)C(F)(F)F

| product | reaction energy (kcal/mol) | kind |
|---|---|---|
| N=CC(C=O)C/C=C/C(F)(F)F | 0.5 ± 0.8 | [3,3] sigmatropic shift |
| C=CC(/N=C/CC=O)C(F)(F)F | 4.4 ± 0.8 | [1,3] hydrogen shift |
| O=C[C@H]1C=N[C@@H](C(F)(F)F)CC1 | -17.1 ± 0.8 |  |
| C[C@H]1[C@@H](C=O)C=N[C@H]1C(F)(F)F | -13.9 ± 0.8 |  |
| C=CC(N/C=C/C=O)=C(F)F.F | 26.9 ± 0.9 | loss of hydrogen fluoride |
| C=C1[C@H](C=O)CN[C@H]1C(F)(F)F | -8.8 ± 0.8 |  |

Reactions of C=CCN/C=C/C(=O)OC

| product | reaction energy (kcal/mol) | kind |
|---|---|---|
| C=CCC(C=N)C(=O)OC | 0.0 ± 0.7 | [3,3] sigmatropic shift |
| COC(=O)[C@H]1C=NC[C@H]1C | -16.8 ± 0.7 |  |
| C=CCN/C=C/[C]O.C=O | 84.6 ± 0.7 | loss of formaldehyde |

Reactions of NN1CC1C=S.OCC1NC1=S

| product | reaction energy (kcal/mol) | kind |
|---|---|---|
| N[NH+]1CC1C=S.[NH-]C(=C=S)CO | 23.7 ± 0.8 |  |

Reactions of NSC(=S)C#CBr

| product | reaction energy (kcal/mol) | kind |
|---|---|---|
| NSC(Br)=C=C=S | -6.8 ± 0.5 | [1,3] shift of a group |
| N=S.S=C=C=CBr | 42.0 ± 2.1 |  |
| NSC1=C=C(Br)S1 | 51.0 ± 0.5 | ring closure (ring of 4) |
| N=[S+]C([S-])=C=CBr | 47.5 ± 2.1 | [1,5] hydrogen shift |